[4+2] cycloaddition, calculated barrier (gas phase, no zero-point energy; relative to separate molecules)

barrier in kJ/mol
C=C(F)C=O.CP(C)CC=N | CP(C)CC1NCC(F)=CO1 | 74 ± 3
C=C=C(P)C=C.S=C1CCOO1 | C=C1SC2(CC=C1P)CCOO2 | 67 ± 4
Nc1ccccc1.c1coc(C2CO2)c1 | NC1=C[C@H]2C=C[C@@H]1[C@@H]1C=C([C@@H]3CO3)O[C@H]21 | 179 ± 4
N#Cc1ccc(C2CO2)cc1.c1ccoc1 | N#C[C@@]12C=C[C@@]([C@H]3CO3)(C=C1)[C@H]1OC=C[C@H]12 | 170 ± 5
C#N.c1ccc(OC2CO2)cc1 | C1=C[C@H]2N=C[C@@H]1C=C2O[C@H]1CO1 | 201 ± 4
C/N=C(/Cl)C#N.C=C=C=CSS | C/N=C(/Cl)C1=NCC#CC1SS | 128 ± 4
Nc1ccccc1.c1coc(C2CO2)c1 | NC1=C[C@H]2C=C[C@@H]1[C@H]1C=CO[C@@]21[C@@H]1CO1 | 177 ± 5
C=CC=C.COC(=O)C1CO1 | CO[C@]1([C@@H]2CO2)CC=CCO1 | 160 ± 2
C=P.c1ccc(CC2CO2)cc1 | C1=C[C@H]2PC[C@@H]1C=C2C[C@H]1CO1 | 80 ± 4
C=CC=C.CC(=O)NC1CO1 | C[C@]1(N[C@@H]2CO2)CC=CCO1 | 159 ± 3